Calculated reactions, lowest barriers found (gas phase, electronic energies; products apart; closed-shell steps only)

**CCCC/N=C(\C)OC**
* C=CC.C=NC(C)OC, activation energy 67.3 ± 0.6 kcal/mol, ΔE +37.3 ± 0.6 kcal/mol  (loss of propene)
* C=O.C[C]NCCCC, activation energy 86.2 ± 0.6 kcal/mol, ΔE +57.9 ± 0.6 kcal/mol  (loss of formaldehyde)

**COC1CC(=O)N1CN**
* C=N.COC1CC(O)=N1, activation energy 41.7 ± 0.6 kcal/mol, ΔE +37.7 ± 0.6 kcal/mol
* C=COC.NCN=C=O, activation energy 45.7 ± 0.6 kcal/mol, ΔE +15.3 ± 0.6 kcal/mol  (retro-[2+2] cycloaddition)
* COC(CC=O)/N=C\N, activation energy 71.8 ± 0.6 kcal/mol, ΔE +5.2 ± 0.6 kcal/mol
* COC(=O)C/C=N/CN, activation energy 72.1 ± 0.7 kcal/mol, ΔE -6.9 ± 0.6 kcal/mol
* CO[C@H]1C[C@@]2(O)NCN12, activation energy 77.8 ± 0.6 kcal/mol, ΔE +33.5 ± 0.6 kcal/mol
* COC1C=C(O)N1CN, activation energy 88.5 ± 0.6 kcal/mol, ΔE +31.4 ± 0.6 kcal/mol  ([1,3] hydrogen shift)
* CO/C(CC=O)=N\CN, activation energy 92.2 ± 0.7 kcal/mol, ΔE +11.1 ± 0.6 kcal/mol

**C=C(N)N(C)C(C)CO**
* C=C([NH-])[NH+](C)C(C)CO, activation energy 45.5 ± 0.6 kcal/mol, ΔE +30.8 ± 0.6 kcal/mol  ([1,3] hydrogen shift)
* C/N=C(\N)CC(C)CO, activation energy 76.7 ± 2.1 kcal/mol, ΔE -17.8 ± 0.6 kcal/mol  ([1,3] shift of a group)
* C=C(N)N(C)CC.C=O, activation energy 77.4 ± 0.7 kcal/mol, ΔE +20.4 ± 0.6 kcal/mol  (loss of formaldehyde)
* C/C=C/O.C=C(N)NC, activation energy 78.4 ± 0.6 kcal/mol, ΔE +14.8 ± 0.6 kcal/mol
* C[C@H]1COC[C@H](N)N1C, activation energy 88.5 ± 0.7 kcal/mol, ΔE -5.3 ± 0.6 kcal/mol

**C#C/N=C(\C)C(N)ON**
* C=C=NC(=C)C(N)ON, activation energy 50.1 ± 0.6 kcal/mol, ΔE -5.3 ± 0.6 kcal/mol  ([1,5] hydrogen shift)

**C[Si@]1(N)C[C@H]2S[C@]21S**
* C[Si@]1(N)C[C@@H](S)C1=S, activation energy 34.9 ± 0.6 kcal/mol, ΔE +4.0 ± 0.6 kcal/mol
* C[Si@H](N)C[C@H]1SC1=S, activation energy 56.5 ± 0.6 kcal/mol, ΔE +8.3 ± 0.6 kcal/mol
* C[Si]1(N)CCSC1=S, activation energy 61.2 ± 0.6 kcal/mol, ΔE -21.2 ± 0.6 kcal/mol

**C=C=C(C=O)CCF**
* C#C/C(=C\O)CCF, activation energy 46.0 ± 0.6 kcal/mol, ΔE +8.0 ± 0.6 kcal/mol  ([1,5] hydrogen shift)
* C=C=C(C=C)C=O.F, activation energy 64.0 ± 0.6 kcal/mol, ΔE +12.7 ± 0.6 kcal/mol  (loss of hydrogen fluoride)
* C=CF.CC#CC=O, activation energy 65.2 ± 0.6 kcal/mol, ΔE +29.9 ± 0.6 kcal/mol
* C=C=C=CO.C=CF, activation energy 78.7 ± 0.6 kcal/mol, ΔE +46.1 ± 0.6 kcal/mol
* C=C=CCCF.[C-]#[O+], activation energy 80.3 ± 0.6 kcal/mol, ΔE +6.0 ± 0.6 kcal/mol  (loss of carbon monoxide)

**CC1(C)OCOC1(C)F**
* C=C1OCOC1(C)C.F, activation energy 51.7 ± 0.6 kcal/mol, ΔE +21.1 ± 0.6 kcal/mol  (loss of hydrogen fluoride)
* C=C(C)C(C)(F)OCO, activation energy 65.7 ± 0.6 kcal/mol, ΔE +15.3 ± 0.7 kcal/mol
* C=C(F)C(C)(C)OCO, activation energy 78.8 ± 0.6 kcal/mol, ΔE +22.5 ± 0.7 kcal/mol
* C=O.CC(=O)C(C)(C)F, activation energy 84.3 ± 0.7 kcal/mol, ΔE +20.8 ± 0.7 kcal/mol  (loss of formaldehyde)
* CC(C)C(C)(F)OC=O, activation energy 86.2 ± 2.1 kcal/mol, ΔE -7.7 ± 0.6 kcal/mol
* CC(F)C(C)(C)OC=O, activation energy 95.5 ± 2.1 kcal/mol, ΔE -4.2 ± 0.7 kcal/mol

**N[SiH2]CCNO**
* N=CC[SiH2]N.O, activation energy 63.0 ± 0.4 kcal/mol, ΔE -23.8 ± 0.4 kcal/mol  (loss of water)
* [NH3+][SiH2][CH-]CNO, activation energy 68.6 ± 0.4 kcal/mol, ΔE +50.6 ± 0.4 kcal/mol  ([1,3] hydrogen shift)
* N[SiH2]CNCO, activation energy 86.3 ± 0.5 kcal/mol, ΔE -22.8 ± 0.4 kcal/mol
* C=NO.C[SiH2]N, activation energy 102.2 ± 0.5 kcal/mol, ΔE +13.3 ± 0.4 kcal/mol

**C#CN(C)N1[C]CC#COC1**
* C#CN(C)N1CO[C]C2=C1C2, activation energy 12.4 ± 0.8 kcal/mol, ΔE -9.6 ± 0.8 kcal/mol  (ring closure (ring of 3))

**CC1(C)COPO1**
* C=C(C)COPO, activation energy 59.0 ± 0.5 kcal/mol, ΔE +11.7 ± 0.5 kcal/mol
* CC(C)=COPO, activation energy 68.5 ± 0.5 kcal/mol, ΔE +7.8 ± 0.5 kcal/mol
* CC(C)(C)OP=O, activation energy 86.6 ± 2.2 kcal/mol, ΔE -21.6 ± 0.5 kcal/mol
* CC(C)(C=O)OP, activation energy 88.4 ± 2.1 kcal/mol, ΔE +28.4 ± 0.5 kcal/mol
* CC1(CO)CPO1, activation energy 91.8 ± 0.5 kcal/mol, ΔE +27.1 ± 0.5 kcal/mol

**CP1OC(=O)S1**
* CP=S.O=C=O, activation energy 25.3 ± 0.4 kcal/mol, ΔE +3.1 ± 0.4 kcal/mol  (retro-[2+2] cycloaddition)
* CP=O.O=C=S, activation energy 29.4 ± 0.4 kcal/mol, ΔE +13.1 ± 0.4 kcal/mol  (retro-[2+2] cycloaddition)

**CC(Cc1ccccc1)OO**
* CC=O.OCc1ccccc1, activation energy 49.4 ± 2.1 kcal/mol, ΔE -39.9 ± 0.4 kcal/mol  (loss of acetaldehyde)